Computed reactions and barriers (electronic energies, gas phase; products apart; machine-learned potential, ±1.6 kJ/mol)

C[CH:1]([OH:2])[O:3]C#[C:4]OC=O → C[CH:1]=[O:2].O=CO[CH:4]=C=[O:3] (loss of acetaldehyde): broken C1–O3, O2–H5; formed C4–H5; Ea = 89 kJ/mol; reaction energy -91 kJ/mol

O=CO[C:4]#C[O:3][CH:2](O)[CH3:1] → O=CO[CH:4]=C=[O:3].O[CH:2]=[CH2:1] (fragmentation): broken C1–H5, C2–O3; formed C4–H5; Ea = 136 kJ/mol; reaction energy -53 kJ/mol

C[CH:1]([OH:2])[O:3]C#COC=O → C[CH:1]=[O:2].O=COC#C[OH:3] (loss of acetaldehyde): broken C1–O3, O2–H4; formed O3–H4; Ea = 172 kJ/mol; reaction energy 66 kJ/mol

CC(O)OC#C[O:1][CH:2]=O → CC(O)OC#C[OH:1].[O+]#[C-:2] (loss of carbon monoxide): broken O1–C2, C2–H3; formed O1–H3; Ea = 245 kJ/mol; reaction energy 29 kJ/mol